Calculated reactions, lowest barriers found (gas phase, no zero-point energy; reactants and products apart)

Start: C[C@H]1N2O[C@]1(F)N[C@H]2C
  C/C=N/C(C)NC(=O)F   barrier 27 ± 2 kcal/mol, reaction energy -70 ± 1 kcal/mol


Start: OC1=C(CF)SC1
  C=C(O)C(=S)CF   barrier 31 ± 1 kcal/mol, reaction energy -6 ± 1 kcal/mol  (ring opening)
  O=C1CSC1CF   barrier 66 ± 1 kcal/mol, reaction energy -13 ± 1 kcal/mol
  C=C1SC=C1O.F   barrier 68 ± 1 kcal/mol, reaction energy 14 ± 1 kcal/mol  (loss of hydrogen fluoride)
  CSC(=C=O)CF   barrier 83 ± 1 kcal/mol, reaction energy -6 ± 1 kcal/mol


Start: C/C=C1\CC1=N.O=CCOCl
  CCC1(O/C=C\OCl)CC1=N   barrier 39 ± 1 kcal/mol, reaction energy -15 ± 1 kcal/mol  (addition)


Start: C/C=C(OCO)/C(CN)=N/C
  C=O.CCC(=O)/C(CN)=N/C   barrier 40 ± 1 kcal/mol, reaction energy 5 ± 1 kcal/mol  (loss of formaldehyde)
  C=NC(=C)/C(=C/C)OCO.N   barrier 51 ± 1 kcal/mol, reaction energy 16 ± 1 kcal/mol  (loss of ammonia)
  C/C=C(\OCO)C1(NC)CN1   barrier 74 ± 1 kcal/mol, reaction energy 18 ± 1 kcal/mol


Start: O=C=CCC1CC1.[CH2-][S+](C)C
  C[S+](C)C/C([O-])=C/CC1CC1   barrier -1 ± 1 kcal/mol, reaction energy -27 ± 1 kcal/mol  (addition)


Start: CN1CCC=C1CO
  C[N+]1=C(C[O-])CCC1   barrier 48 ± 1 kcal/mol, reaction energy 36 ± 1 kcal/mol  ([1,4] hydrogen shift)
  C=C1C=CCN1C.O   barrier 88 ± 1 kcal/mol, reaction energy 5 ± 1 kcal/mol  (loss of water)
  C=O.CN1C=CCC1   barrier 91 ± 1 kcal/mol, reaction energy 21 ± 1 kcal/mol  (loss of formaldehyde)


Start: C=C1CCC1P.CO[C-]1[S+]2OC12N
  CO[C@]1(C[C@@H]2CC[C@H]2P)SOC1=N   barrier 28 ± 1 kcal/mol, reaction energy -35 ± 1 kcal/mol
  CO[C@]1(C[C@@H]2CC[C@@H]2P)SOC1=N   barrier 33 ± 1 kcal/mol, reaction energy -40 ± 1 kcal/mol


Start: C/N=C(C)\C(N)=C\F
  C=N/C(C)=C(/N)CF   barrier 35 ± 1 kcal/mol, reaction energy -3 ± 1 kcal/mol  ([1,5] hydrogen shift)
  CC1=C(N)C(F)N1C   barrier 47 ± 1 kcal/mol, reaction energy 11 ± 1 kcal/mol  (ring closure (ring of 4))
  C/N=C1/CC1(N)CF   barrier 65 ± 1 kcal/mol, reaction energy 22 ± 1 kcal/mol
  C=N[C@]1(C)[C@@H](F)[C@H]1N   barrier 66 ± 1 kcal/mol, reaction energy 18 ± 1 kcal/mol